[R]CS(=O)(=O)Cl with bromide (substitution at sulfur): calculated barriers for 20 substituents R (gas phase, electronic energies; relative to the pair in contact; products in contact; lowest routes found)

R = silyl: O=S(=O)(Cl)C[SiH3].[Br-] → O=S(=O)(Br)C[SiH3].[Cl-]

| R | barrier (kcal/mol) | reaction energy (kcal/mol) |
|---|---|---|
| aminomethyl | 19.0 ± 0.6 | +4.7 ± 0.7 |
| cyanomethyl | 40.1 ± 0.7 | +31.8 ± 0.7 |
| methylsulfonyl | 22.6 ± 0.7 | +15.9 ± 0.8 |
| 4-aminophenyl | 16.4 ± 0.9 | +5.8 ± 0.9 |
| bromo | 15.1 ± 0.5 | +5.3 ± 0.6 |
| 2-thienyl | 13.7 ± 0.8 | +3.9 ± 0.8 |
| acetyl | 17.2 ± 0.7 | +5.4 ± 0.7 |
| trifluoromethyl | 15.7 ± 0.7 | +5.4 ± 0.8 |
| difluoromethyl | 36.9 ± 0.8 | +27.4 ± 0.7 |
| 4-fluorophenyl | 16.0 ± 0.9 | +5.8 ± 0.9 |
| silyl | 18.7 ± 0.5 | +4.6 ± 0.6 |
| mercapto | 39.8 ± 0.7 | +30.1 ± 0.6 |
| ethyl | 15.8 ± 0.6 | +5.6 ± 0.6 |
| 4-methylphenyl | 15.8 ± 0.9 | +5.8 ± 0.9 |
| H | 16.4 ± 0.4 | +6.3 ± 0.5 |
| phenyl | 15.7 ± 0.8 | +5.4 ± 0.9 |
| methylthio | 17.4 ± 0.6 | +4.9 ± 0.6 |
| trifluoromethoxy | 15.0 ± 0.8 | +5.4 ± 0.8 |
| acetoxy | 33.7 ± 0.8 | +26.7 ± 0.8 |
| dimethylphosphino | 21.9 ± 0.7 | +9.2 ± 0.7 |